Easiest reactions found, calculated (gas phase, electronic energies; products apart; machine-learned potential, ±0.6 kcal/mol)

COC(C)(Cl)CSO
→ CO/C(C)=C/SO.Cl: Ea = 33.7 kcal/mol, energy change 14.3 kcal/mol  (loss of hydrogen chloride)
→ C=C(CSO)OC.Cl: Ea = 38.2 kcal/mol, energy change 18.8 kcal/mol  (loss of hydrogen chloride)
→ COC(C)(CCl)SO: Ea = 40.4 kcal/mol, energy change 1.4 kcal/mol
→ COC(C)(Cl)C=S.O: Ea = 55.3 kcal/mol, energy change 4.2 kcal/mol  (loss of water)
→ C/C(Cl)=C\SO.CO: Ea = 66.1 kcal/mol, energy change 19.2 kcal/mol  (loss of methanol)
→ CC(=O)CSO.CCl: Ea = 71.0 kcal/mol, energy change 1.5 kcal/mol  (loss of chloromethane)